Lowest calculated barriers found (gas phase, electronic energies; relative to separate molecules; products apart, ions in contact; closed-shell steps only)

reaction, barrier, reaction energy (kJ/mol)
C1=CSNOC1.C[C@H]1C[C@H](S)S1 -> C[C@H]1C[C@H](SOC/C=C\SN)S1 | 183 ± 9 | -133 ± 4
C1=CSNOC1.C[C@H]1C[C@H](S)S1 -> C[C@H]1C[C@H](S[C@@H]2CCONS2)S1 | 184 ± 9 | -97 ± 4
C1=CSNOC1.C[C@H]1C[C@H](S)S1 -> C[C@H]1C[C@H](S[C@@H]2CONSC2)S1 | 220 ± 9 | -97 ± 4
C=C(N)N(S)CC(C)Br -> CC(=N)N(S)CC(C)Br | 228 ± 3 | -46 ± 3
C=C(N)N(S)CC(C)Br -> C=C([NH-])[NH+](S)CC(C)Br | 230 ± 3 | 180 ± 3
CC[C@]1(F)CCCC[C@@H]1S -> CCC1=C(S)CCCC1.F | 254 ± 3 | 55 ± 3
CC[C@]1(F)CCCC[C@@H]1S -> CCC1=CCCCC1S.F | 258 ± 3 | 63 ± 3
CC[C@]1(F)CCCC[C@@H]1S -> CCC(F)CCCCC=S | 342 ± 3 | 97 ± 3
OCCCC(O)=[OH+] -> O=C(O)CCC[OH2+] | 190 ± 1 | 65 ± 1
OCCCC(O)=[OH+] -> O.[O+]#CCCCO | 278 ± 1 | 91 ± 1
OCCCC(O)=[OH+] -> CCCO.O=C=[OH+] | 295 ± 1 | 291 ± 1
OCCCC(O)=[OH+] -> C=CCC(O)=[OH+].O | 354 ± 1 | 89 ± 1
O=C1BCCC1CO -> C=O.OC1=CCCB1 | 132 ± 2 | 58 ± 2
O=C1BCCC1CO -> O[C@]12BCC[C@H]1CO2 | 215 ± 2 | 38 ± 2
O=C1BCCC1CO -> OCC1=C(O)BCC1 | 285 ± 2 | -37 ± 2
CC(O)N(O)C(=C=O)ON -> CC1N=C(ON)C(=O)O1.O | 85 ± 4 | -309 ± 3
CC(O)N(O)C(=C=O)ON -> CC=O.NOC(=C=O)NO | 202 ± 3 | 78 ± 3
CC(O)N(O)C(=C=O)ON -> C[C@H]1OC(=O)[C@@H](ON)N1O | 224 ± 3 | -159 ± 3
CC(O)N(O)C(=C=O)ON -> C[C@H](O)N(O)[C@@H]1ONC1=O | 259 ± 3 | -91 ± 3
CC(O)N(O)C(=C=O)ON -> CC(O)N=O.NOC#CO | 269 ± 3 | 253 ± 3
CCNC(C)(C)N=O -> CC(C)=NO.CC=N | 149 ± 2 | -8 ± 2
CCOCC=C=C(C)C -> C=CC=C(C)C.CC=O | 181 ± 2 | -44 ± 2
CCOCC=C=C(C)C -> C=C.CC(C)=C=CCO | 296 ± 2 | 78 ± 2
CCOCC=C=C(C)C -> CCOC/C=C1/CC1C | 340 ± 2 | 33 ± 2